Calculated start, saddle point and product (gas phase, no zero-point energy; from a machine-learned potential, ±0.9 kcal/mol)

N#C[C-]1C=CC(N)(C2=CCC2)C=C1 → N#Cc1ccc(C2(N)[CH-]CC2)cc1 ([1,2] shift of a group)

Reactant (Å):
C 0.7 1.3 1.8
C -0.2 0.6 1.2
C -1.1 0.4 2.4
C 0.0 1.2 3.2
C -0.4 0.2 -0.3
C 0.6 0.8 -1.1
C 1.2 0.0 -2.1
C 1.0 -1.4 -2.3
C 1.6 -2.1 -3.3
N 2.1 -2.7 -4.2
C 0.1 -2.0 -1.3
C -0.5 -1.3 -0.4
H 1.7 1.7 1.5
H -1.2 -0.6 2.7
H -2.1 0.9 2.4
H -0.3 2.1 3.6
H 0.6 0.6 3.9
H 0.9 1.8 -1.0
H 2.0 0.5 -2.8
H -0.0 -3.0 -1.4
H -1.1 -1.8 0.4
N -1.8 0.8 -0.6
H -1.7 1.8 -0.7
H -2.0 0.4 -1.6

Transition state (Å), 26.8 kcal/mol above it:
C 0.6 1.6 1.8
C -0.2 0.7 1.1
C -0.9 0.1 2.3
C -0.3 1.3 3.1
C 0.1 -0.1 -0.1
C 1.1 0.4 -1.0
C 1.5 -0.3 -2.2
C 0.9 -1.5 -2.4
C 1.3 -2.2 -3.6
N 1.6 -2.8 -4.5
C -0.0 -2.0 -1.6
C -0.4 -1.3 -0.4
H 1.2 2.4 1.5
H -0.5 -0.8 2.6
H -2.0 0.1 2.3
H -1.0 2.1 3.3
H 0.3 1.1 4.0
H 1.6 1.4 -0.8
H 2.2 0.1 -2.8
H -0.5 -3.0 -1.8
H -1.2 -1.7 0.2
N -1.8 1.5 0.2
H -1.3 2.2 -0.4
H -2.2 0.9 -0.5

Product (Å), at 17.5 kcal/mol:
C 0.5 1.7 1.6
C -0.5 0.9 0.9
C -0.8 0.1 2.2
C -0.2 1.4 2.9
C 0.0 -0.0 -0.3
C 1.2 0.3 -0.9
C 1.6 -0.5 -2.0
C 1.0 -1.6 -2.3
C 1.5 -2.4 -3.4
N 1.9 -3.1 -4.3
C -0.2 -2.0 -1.7
C -0.7 -1.2 -0.6
H 0.6 2.8 1.3
H -0.2 -0.8 2.3
H -1.8 -0.1 2.4
H -0.9 2.1 3.3
H 0.5 1.1 3.8
H 1.7 1.2 -0.6
H 2.5 -0.2 -2.5
H -0.7 -2.9 -1.9
H -1.6 -1.5 -0.1
N -1.7 1.6 0.4
H -1.4 2.3 -0.2
H -2.3 1.0 -0.2

Bond lengths, start to saddle to product (Å; atoms in order): C5-N22 1.51, 2.53, 2.46; C2-N22 2.38, 1.98, 1.51